Loss of methane, calculated reaction energy (gas phase, electronic energies; products apart; closed-shell steps only; ±0.6 kcal/mol)

(reaction energy; kcal/mol)
C#CC(C)/C(Cl)=C\S>>C.C#C/C=C(\Cl)C=S  +14.1
CN/C(C)=C(\CN)N(C)C>>C.CN=C=C(CN)N(C)C  +24.6
CC1=NC(C)NC1>>C.Cc1c[nH]cn1  -4.2
CB1CCCC1(C)O>>C.CB1CCCC1=O  +13.3